Computed activation energies (electronic energies, gas phase; relative to separate molecules; ±0.03 eV)

reaction, barrier (eV)
C=C(F)C(O)C=C=O>>O=C1C[C@]2(F)[C@@H](O)[C@H]12  1.40
C=C(F)C(O)C=C=O>>C#CO.C=C(F)C=O  2.21
C=C(F)C(O)C=C=O>>C=C(F)C=O.C=C=O  2.49
C=C(F)C(O)C=C=O>>O=C1C=C(F)C(O)C1  2.76
C=C(F)C(O)C=C=O>>C=C(F)C1C=C(O)O1  3.23
CC1(Br)ONC=C1F>>Br.Cc1oncc1F  0.61
CC1(Br)ONC=C1F>>CC(=O)C(F)(Br)C=N  1.23
CC1(Br)ONC=C1F>>C[C@]1(Br)ON[C][C@@H]1F  2.67
C=C1CC1=N.ONCN1CN1>>NC1=C(CN2CN2CNO)C1  1.35